Calculated reaction path (gas phase, no zero-point energy; ±0.8 kcal/mol)

C=CC(C#CC)N/C=C/CN → CC#CC1(N/C=C/CN)CC1

25
reactant, positions in Å
C -1.944 1.187 -0.413
C -1.098 0.723 0.510
N 0.189 1.220 0.745
C 1.207 0.223 1.082
C 2.451 0.949 1.522
C 3.660 0.786 0.992
C -3.359 0.717 -0.570
N -3.764 -0.173 0.514
C 1.447 -0.742 -0.000
C 1.585 -1.517 -0.915
C 1.741 -2.465 -2.014
H -1.616 1.965 -1.095
H -1.404 -0.069 1.181
H 0.511 1.816 -0.006
H 0.817 -0.326 1.944
H 2.287 1.659 2.323
H 4.505 1.353 1.357
H 3.827 0.085 0.187
H -4.009 1.596 -0.669
H -3.456 0.161 -1.506
H -3.816 0.348 1.381
H -4.689 -0.537 0.336
H 1.966 -3.459 -1.633
H 0.824 -2.526 -2.598
H 2.548 -2.163 -2.678

25
transition state, 63.0 kcal/mol above the reactant
C -2.155 1.521 -0.366
C -1.145 0.809 0.144
N 0.155 1.280 0.279
C 1.262 0.453 0.356
C 2.365 0.870 1.260
C 3.699 0.424 1.232
C -3.580 1.049 -0.389
N -3.809 -0.011 0.592
C 1.399 -0.721 -0.400
C 1.624 -1.722 -1.051
C 1.899 -2.905 -1.858
H -1.958 2.502 -0.783
H -1.302 -0.190 0.529
H 0.323 2.240 0.023
H 1.689 0.089 1.834
H 2.155 1.808 1.765
H 4.396 0.815 1.953
H 3.983 -0.432 0.638
H -4.231 1.919 -0.245
H -3.826 0.642 -1.374
H -3.679 0.362 1.524
H -4.764 -0.337 0.535
H 2.123 -3.762 -1.225
H 1.037 -3.156 -2.474
H 2.749 -2.737 -2.517

25
product, 3.3 kcal/mol relative to the reactant
C -1.695 1.316 -1.148
C -0.445 0.925 -0.880
N 0.410 1.549 0.036
C 1.411 0.716 0.642
C 2.620 1.444 1.163
C 2.726 0.638 -0.100
C -2.593 0.630 -2.135
N -2.114 -0.717 -2.439
C 0.976 -0.485 1.327
C 0.614 -1.507 1.860
C 0.131 -2.732 2.492
H -2.114 2.160 -0.610
H -0.004 0.089 -1.406
H -0.086 2.104 0.722
H 3.077 1.055 2.058
H 2.591 2.518 1.063
H 3.248 -0.304 -0.059
H 2.756 1.183 -1.030
H -3.611 0.651 -1.730
H -2.631 1.183 -3.077
H -2.158 -1.285 -1.602
H -2.706 -1.156 -3.128
H 0.174 -2.653 3.576
H -0.901 -2.920 2.201
H 0.733 -3.588 2.188

Bond lengths, start to saddle to product (Å; atoms in order): C4-H15 1.09, 1.58, 2.21; C4-C6 2.52, 2.59, 1.51; C5-H15 2.12, 1.18, 1.08


CN1C=N[C@@]2(C)CC[C@@]12C → C=C.Cc1ncn(C)c1C (retro-[2+2] cycloaddition)

24
reactant, positions in Å
C -0.294 -2.300 1.134
N 0.407 -1.127 0.663
C 1.453 -1.243 -0.233
N 1.696 -0.261 -1.016
C 0.674 0.764 -0.724
C 1.331 2.052 -0.294
C -0.401 0.819 -1.823
C -1.265 -0.184 -1.018
C -0.346 0.041 0.218
C -0.965 0.813 1.354
H -1.054 -2.644 0.426
H 0.422 -3.105 1.292
H -0.778 -2.091 2.086
H 2.056 -2.144 -0.215
H 1.964 1.889 0.577
H 0.587 2.810 -0.052
H 1.959 2.426 -1.102
H -0.069 0.498 -2.809
H -0.860 1.805 -1.895
H -1.194 -1.201 -1.403
H -2.315 0.071 -0.886
H -1.459 1.710 0.981
H -0.208 1.106 2.080
H -1.722 0.213 1.865

24
transition state, 62.0 kcal/mol above the reactant
C -0.173 -2.058 1.746
N 0.443 -1.075 0.890
C 1.354 -1.365 -0.099
N 1.529 -0.458 -0.990
C 0.590 0.635 -0.668
C 1.366 1.938 -0.484
C -0.400 0.812 -1.860
C -1.277 -0.361 -2.094
C -0.099 0.166 0.583
C -1.129 0.835 1.408
H -1.106 -2.435 1.317
H 0.513 -2.890 1.882
H -0.389 -1.626 2.722
H 1.889 -2.305 -0.071
H 2.119 1.821 0.292
H 0.693 2.748 -0.200
H 1.866 2.208 -1.415
H 0.216 1.012 -2.740
H -1.000 1.702 -1.659
H -0.898 -1.236 -2.601
H -2.249 -0.427 -1.628
H -1.469 1.739 0.904
H -0.760 1.135 2.396
H -2.009 0.205 1.572

24
product, 0.0 kcal/mol relative to the reactant
C -0.379 -1.865 1.238
N 0.524 -0.892 0.674
C 1.596 -1.143 -0.116
N 2.171 -0.042 -0.541
C 1.425 0.986 -0.003
C 1.783 2.407 -0.263
C -1.271 -0.138 -1.974
C -2.055 -1.214 -2.028
C 0.396 0.480 0.750
C -0.701 1.124 1.520
H -1.358 -1.796 0.764
H 0.027 -2.859 1.064
H -0.486 -1.713 2.310
H 1.916 -2.148 -0.338
H 2.775 2.631 0.129
H 1.073 3.088 0.201
H 1.801 2.609 -1.334
H -0.201 -0.204 -2.119
H -1.679 0.843 -1.777
H -1.651 -2.196 -2.230
H -3.124 -1.142 -1.880
H -0.638 2.204 1.414
H -0.645 0.890 2.584
H -1.681 0.809 1.159

Changing bonds at start, saddle and product (Å; atoms numbered as listed): C5-C7 1.54, 1.56, 3.52; C8-C9 1.56, 2.97, 4.07